Lowest calculated barriers found (gas phase, electronic energies; products apart; machine-learned potential)

reaction, reaction energy, barrier (eV)
C=C=C(C=S)CC>>C#C/C(=C\S)CC,0.12 ± 0.02,1.44 ± 0.02
C=C=C(C=S)CC>>C=C.CC#CC=S,1.30 ± 0.02,2.56 ± 0.02
C=C=C(C=S)CC>>C=C.C=C=C=CS,1.79 ± 0.02,2.81 ± 0.02
C=C=C(C=S)CC>>C#C/C(=C/S)CC,0.20 ± 0.02,2.92 ± 0.02
C=C=C(C=S)CC>>C=C1/C(=C/C)C1S,0.86 ± 0.02,2.97 ± 0.02
C#CC(C)(CO)CCP>>C=C=C(C)CCP.C=O,0.77 ± 0.03,1.96 ± 0.03
C#CC(C)(CO)CCP>>C=C1PCCC1(C)CO,-1.48 ± 0.03,2.16 ± 0.09
C#CC(C)(CO)CCP>>C=C1OCC1(C)CCP,-0.39 ± 0.03,3.39 ± 0.03
C#CC(C)(CO)CCP>>C#CC(C)CCP.C=O,0.89 ± 0.03,4.05 ± 0.03